Lowest calculated barriers found (gas phase, no zero-point energy; reactants and products apart; closed-shell steps only)

reaction, barrier, reaction energy (kJ/mol)
CP(C)C.N#C/C=C/F >> CP(C)C/C=C/C#N.F  335 ± 3  -59 ± 3
CP(C)C.N#C/C=C/F >> CP(C)CC(F)C=C=N  339 ± 3  0 ± 3
CP(C)C.N#C/C=C/F >> CP(C)CC(=N)/C=C/F  383 ± 3  -37 ± 3
C=C(C)C(C)(C)C(=C)CC >> C=C(C)C(=C)CC.C=CC  347 ± 9  84 ± 2
C=C(C)C(C)(C)C(=C)CC >> CCC1(C)C=C(C)C1(C)C  404 ± 2  11 ± 2
C=C(C)C(C)(C)C(=C)CC >> C.C#CC(C)(C)C(=C)CC  497 ± 2  138 ± 2